Calculated relative energies of isomers, kcal/mol (gas phase, no zero-point energy; best shapes found; machine-learned potential, ±0.6 kcal/mol)

CCO[C@@H]1C=CC[C@@H]1Cl  0.0
C=C/C=C(\CCl)OCC  8.7
C=C(/C=C\CCl)OCC  9.3
C/C=C\C(=C\Cl)OCC  12.9
CCOC1(CCl)C=CC1  21.8

CN/C(F)=C(/O)C(=O)F  0.0
CO/C(F)=C(/O)C(=N)F  23.9
COC1(F)NC(F)=C1O  43.4
COC(F)(C=O)N[C]F  49.0

C[C@@H](N)NC(=O)[C@@H](C)O  0.0
C/C(O)=C(\O)NC(C)N  24.2
C[C@@H](N)N[C@@]1(O)O[C@@H]1C  32.0

[BH3-][N+]#CCCO  0.0
[BH3-]/[NH+]=C1\CCO1  2.6
OCCC1=[NH+][BH2-]1  10.5

CC[C@@]1(C)S[C@H]1C=N  0.0
C/C=C(/C)S/C=C\N  3.5
C=C[C@@]1(C)S[C@H]1CN  7.9

CCNc1nnc[nH]1  0.0
CCNC1=NCN=N1  12.5
CC/N=C1\N=NCN1  23.7
CC/N=c1\[n-][nH]c[nH+]1  24.1